Calculated reaction energies (electronic energies, gas phase; products apart; from a machine-learned potential, ±0.9 kcal/mol)

Reactant: NCC(=O)/N=C/c1ccc(F)cc1
Product: C=N.O=C=NCc1ccc(F)cc1
Reaction energy: 18 kcal/mol